Isomers by computed energy, kcal/mol (gas phase, electronic energies; best shapes found; ±0.6 kcal/mol)

OC1C=[NH+]C=C1[S-]  0.0
O/C=C/NC=C=S  17.0
O[C@@H]1C(=S)[C@H]2N[C@@H]12  19.7
O/C=C(/S)C1C=N1  20.4
O=C[C@@H]1N[C@@H]1[C]S  49.4

---

C[C@@H]1CS[C@H](C)C1(C)C  0.0
C[C@@H]1CS[C@@H](C)C1(C)C  0.8
C[C@@H]1[C@H](S)CCC1(C)C  5.1
CC1(C)CCCC1CS  5.3
C[C@@H]1C(S)[C@@H](C)C1(C)C  19.4
C=CC(C)(C)C(C)CS  22.9
C[C@@H]1C(C)(C)[C@]1(C)CS  26.4